Computed reactions, easiest found (gas phase, no zero-point energy; reactants and products apart)

# C=C1CC(N)(N=C=O)C1=O
- C=C1CC(=N)C1=O.N#CO: Ea = 36 ± 1 kcal/mol   ΔE = 43 ± 1 kcal/mol
- NC1=NC(=O)CC(=C=O)C1: Ea = 45 ± 1 kcal/mol   ΔE = -18 ± 1 kcal/mol  ([3,3] sigmatropic shift)
- C=C1C=C(N)C1=O.N#CO: Ea = 46 ± 1 kcal/mol   ΔE = 36 ± 1 kcal/mol
- C=C1CC(=N)C1=O.N=C=O: Ea = 47 ± 1 kcal/mol   ΔE = 18 ± 1 kcal/mol  (loss of isocyanic acid)
- C=C(C)C(=O)C(=N)N=C=O: Ea = 89 ± 1 kcal/mol   ΔE = -14 ± 1 kcal/mol

# C=C=C=C(O)P.O=C=C1N=CC1=O
- O=C1C=N[C@@]12C(=O)CC#C[C@]2(O)P: Ea = 21 ± 1 kcal/mol   ΔE = -20 ± 1 kcal/mol  ([4+2] cycloaddition)
- C=C=C=C(O)PC1(C=O)N=CC1=O: Ea = 29 ± 1 kcal/mol   ΔE = -31 ± 1 kcal/mol  (addition)
- O=CC1=NC(CC#CC(O)=P)C1=O: Ea = 30 ± 2 kcal/mol   ΔE = -42 ± 1 kcal/mol  (addition)